Calculated reactions (gas phase, no zero-point energy; products apart)

reactant: CO[C:1](=C=[S:2])[CH:3](C)[NH2:4]
product: CO[C:1]#C[SH:2].C[CH:3]=[NH:4]
bonds: broken C1–C3, N4–H5; formed S2–H5
barrier: 180 ± 2 kJ/mol
reaction energy: 160 ± 2 kJ/mol

reactant: CO[C:1](C(N)[CH3:3])=[C:2]=S
product: CO[C@@:1]1([CH:2]=S)[C@H](N)[CH2:3]1
bonds: broken C3–H4; formed C1–C3, C2–H4
barrier: 216 ± 9 kJ/mol
reaction energy: 18 ± 2 kJ/mol

reactant: CO[C:1](=C=[S:2])[CH:3](N)[CH3:4]
product: CO[C:1]#C[SH:2].N[CH:3]=[CH2:4]
bonds: broken C1–C3, C4–H5; formed S2–H5
barrier: 217 ± 3 kJ/mol
reaction energy: 172 ± 2 kJ/mol

reactant: CC(N)[C:3](=C=[S:4])[O:2][CH3:1]
product: CC(N)[C:3]#C[SH:4].[CH2:1]=[O:2]
bonds: broken C1–H5, O2–C3; formed S4–H5
barrier: 230 ± 2 kJ/mol
reaction energy: 91 ± 2 kJ/mol